Ring closure (ring of 5): 6 computed examples (gas phase, no zero-point energy; ±0.6 kcal/mol)

barrier in kcal/mol
CC(=O)OC1BC1>>CC1=[O+]C2C[BH-]2O1  11.3
CB(CO)C(=C=CCO)C=O>>CB1C[OH+]C(=C/CO)/C1=C/[O-]  26.1
C=C(C=O)CCN>>[O-]/C=C1/CC[NH2+]C1  34.1
C=CC(=O)CN>>[O-]C1=CC[NH2+]C1  38.1
CC(=O)/C=C\C(=O)CS>>CC(=O)C1C=C([O-])C[SH+]1  38.5
C/C(CCC(C)N)=C(\F)Cl>>C[C@H]1CC[C@@](C)([C-](F)Cl)[NH2+]1  50.1